Isomers, calculated energies in kJ/mol (gas phase, electronic energies; best shapes found; ±2 kJ/mol)

| isomer | energy |
|---|---|
| OC1=CNC(O)C1 | 0 |
| N/C=C(/O)CC=O | 18 |
| N/C=C1\CC(O)O1 | 73 |
| N=C[C@]1(O)C[C@@H]1O | 76 |

---

| isomer | energy |
|---|---|
| CC1=COC[B-]1(C)/[N+](C)=C/S | 0 |
| CC1C=[O+]C[B-]1(C)N(C)C=S | 4 |
| CB1COCC1(C)N(C)C=S | 13 |
| C[B-]12C3OCC1(C)[N+]2(C)C3S | 43 |
| C[BH-](C=O)C/C(C)=[N+](/C)C=S | 96 |

---

| isomer | energy |
|---|---|
| CC1CCC(=N)OC1 | 0 |
| CC1CC=C(N)OC1 | 23 |
| C=C(C)C/C=C(/N)O | 66 |
| CC(CO)CC=C=N | 129 |

---

| isomer | energy |
|---|---|
| C[C@H]1CCC(=O)[C@H]1C(C)(C)C | 0 |
| CC1CC/C(=C/C(C)(C)C)O1 | 58 |
| C=CCC(C(=C)O)C(C)(C)C | 118 |
| C=CCC/C(O)=C/C(C)(C)C | 119 |

---

| isomer | energy |
|---|---|
| C#CCC(=O)CC(C)(C)C | 0 |
| C#CC/C(O)=C/C(C)(C)C | 45 |
| CC(C)(C)/C=C(\O)C1C=C1 | 130 |

---

| isomer | energy |
|---|---|
| C[C@H]1CC(=O)[C@]2(Cl)O[C@]12C | 0 |
| C[C@H]1[C@@H]2[C@H]3O[C@@]3(Cl)O[C@@]21C | 125 |
| C[C@H]1C[C@]1(C)OC(Cl)=C=O | 185 |